Computed reactions, easiest found (gas phase, electronic energies; reactants and products apart; closed-shell steps only)

Start: C=CC([SiH3])/C(C)=C(/C)N
* CC(=N)[C@]1(C)[C@H](C)[C@H]1[SiH3], activation energy 148 ± 3 kJ/mol, reaction energy -9 ± 3 kJ/mol
* C=C/C=C(/C)C(C)=N.[SiH4], activation energy 229 ± 3 kJ/mol, reaction energy 87 ± 3 kJ/mol
* CC1=C(C)[C@H]([SiH3])[C@@H](C)N1, activation energy 231 ± 3 kJ/mol, reaction energy -71 ± 3 kJ/mol
* C=C(N)[C@]1(C)[C@@H](C)[C@@H]1[SiH3], activation energy 276 ± 3 kJ/mol, reaction energy 11 ± 3 kJ/mol
* CC1=C([SiH3])CC[NH2+][C-]1C, activation energy 278 ± 3 kJ/mol, reaction energy 146 ± 3 kJ/mol
* C#C.C/C(=C\[SiH3])C(C)N, activation energy 310 ± 3 kJ/mol, reaction energy 177 ± 3 kJ/mol

* * *

Start: Cc1nccn1O.NPC1CC1=S
* CC1=NC=C[N+]1(O)C1([S-])CC1PN, activation energy 101 ± 4 kJ/mol, reaction energy 63 ± 4 kJ/mol

* * *

Start: C=C(C)N=O.FOC1C2=C1N2
* C=C(C[C@]12N[C@H]1[C@H]2OF)N=O, activation energy 34 ± 9 kJ/mol, reaction energy -370 ± 4 kJ/mol

* * *

Start: CC1(O)CCNC1
* CC1=CCNC1.O, activation energy 286 ± 2 kJ/mol, reaction energy 63 ± 2 kJ/mol
* CC1=CNCC1.O, activation energy 295 ± 2 kJ/mol, reaction energy 49 ± 2 kJ/mol
* C=C1CCNC1.O, activation energy 297 ± 2 kJ/mol, reaction energy 75 ± 2 kJ/mol
* CC1(O)[CH-]C[NH2+]C1, activation energy 303 ± 2 kJ/mol, reaction energy 272 ± 2 kJ/mol
* C=NCC(C)(C)O, activation energy 351 ± 9 kJ/mol, reaction energy 41 ± 2 kJ/mol
* CNCCC(C)=O, activation energy 358 ± 2 kJ/mol, reaction energy 16 ± 2 kJ/mol
* C.O=C1CCNC1, activation energy 385 ± 2 kJ/mol, reaction energy 40 ± 2 kJ/mol
* C[C@H]1CCN[C@H]1O, activation energy 386 ± 2 kJ/mol, reaction energy -10 ± 2 kJ/mol

* * *

Start: C=N[C@]1([SiH3])OCC[C@@H]1C
* C=N[C]C(C)CCO[SiH3], activation energy 124 ± 3 kJ/mol, reaction energy 58 ± 3 kJ/mol
* C=CCCO/C([SiH3])=N/C, activation energy 219 ± 3 kJ/mol, reaction energy 47 ± 3 kJ/mol
* C=CCCO/C([SiH3])=N\C, activation energy 222 ± 3 kJ/mol, reaction energy 64 ± 3 kJ/mol
* C/C=C/CO/C([SiH3])=N\C, activation energy 258 ± 3 kJ/mol, reaction energy 55 ± 3 kJ/mol
* C/N=C(\[SiH3])C(C)CC=O, activation energy 271 ± 9 kJ/mol, reaction energy 0 ± 3 kJ/mol
* C=C[C@H](C)[C@](O)([SiH3])N=C, activation energy 357 ± 3 kJ/mol, reaction energy 42 ± 3 kJ/mol

* * *

Start: CCC(N)(N)/C(C)=C(\N)[SiH3]
* CCC(=N)/C(C)=C(\N)[SiH3].N, activation energy 227 ± 3 kJ/mol, reaction energy 20 ± 3 kJ/mol

* * *

Start: FC1=C=CC=CN1
* N=C/C=C\C#CF, activation energy 160 ± 2 kJ/mol, reaction energy 97 ± 2 kJ/mol
* Fc1ccccn1, activation energy 270 ± 2 kJ/mol, reaction energy -243 ± 2 kJ/mol
* FC1=C2[C@H]3[C@@H](N1)[C@@H]23, activation energy 323 ± 2 kJ/mol, reaction energy 270 ± 2 kJ/mol

* * *

Start: CC(C)C(N)=C=CCl
* C#CC(=N)C(C)C.Cl, activation energy 98 ± 2 kJ/mol, reaction energy 57 ± 2 kJ/mol
* CC(C)C(=N)/C=C\Cl, activation energy 200 ± 2 kJ/mol, reaction energy -61 ± 2 kJ/mol
* CC(C)C(=N)/C=C/Cl, activation energy 207 ± 2 kJ/mol, reaction energy -71 ± 2 kJ/mol
* C[C@H]1C[C@@]1(N)/C=C/Cl, activation energy 208 ± 2 kJ/mol, reaction energy -13 ± 2 kJ/mol
* C=CC.NC#CCCl, activation energy 256 ± 2 kJ/mol, reaction energy 128 ± 2 kJ/mol
* CC(C)C1=C(CCl)N1, activation energy 282 ± 2 kJ/mol, reaction energy 150 ± 2 kJ/mol